[1,3] hydrogen shift: 25 computed examples (gas phase, no zero-point energy; closed-shell steps only)

(barrier; kcal/mol)
CC[O-] | [CH2-]CO | 37.0 ± 0.2
CC1(CC(=O)O)OCCO1 | CC1(C=C(O)O)OCCO1 | 75.8 ± 0.4
CC([O-])C(=O)O | [CH2-]C(O)C(=O)O | 38.0 ± 0.2
CNNC(C)=C=CN | CNN/C(C)=C/C=N | 44.4 ± 0.6
C=CCNCCCC | C=[C-]C[NH2+]CCCC | 68.6 ± 0.6
O=C1CC=CO1 | Oc1ccco1 | 76.2 ± 0.2
C=CC=C=C(CCF)CN=C | C=C/C=C\C(=C/CF)CN=C | 69.4 ± 0.8
CC([O-])CC(=O)O | CC(O)/C=C(\[O-])O | 24.9 ± 0.3
CC(=O)CC1(C)OCCO1 | C/C(O)=C\C1(C)OCCO1 | 67.4 ± 0.4
CN(C)[C@H]1CC(=S)[C@@H]2O[C@@H]21 | CN(C)[C@H]1C=C(S)[C@@H]2O[C@@H]21 | 69.0 ± 0.7
CC(C)OCC(O)=S | CC(C)OCC(=O)S | 29.1 ± 0.6
CCCOC(=N)CF | CCCO/C(N)=C\F | 71.6 ± 0.6
CC([O-])C(F)F | [CH2-]C(O)C(F)F | 38.9 ± 0.4
CC1=C=CC(=N)C=C1C | C=C1C=CC(=N)C=C1C | 40.5 ± 0.6
OC1=C2CNC2CO1 | O=C1OC[C@H]2NC[C@@H]12 | 42.0 ± 0.6
OC1ON=C1S | OC1ONC1=S | 44.7 ± 0.4
O/C(=C/CS)NCCl | O/C(CCS)=N\CCl | 63.2 ± 0.6
C/C(N)=C\C(=O)NC=O | C/C(N)=C\C(O)=N/C=O | 38.4 ± 0.6
C=NC(=O)C(Cl)CC | C=N/C(O)=C(\Cl)CC | 71.7 ± 0.6
CC([O-])C(N)=O | [CH2-]C(O)C(N)=O | 41.9 ± 0.4
CC1CC=C(O)/C(=C/Br)S1 | CC1CCC(=O)/C(=C/Br)S1 | 59.1 ± 0.8
CP1CCO/C(=C/O)SN1 | CP1CC[OH+]/C(=[C-]/O)SN1 | 79.2 ± 0.7
C=CC(C)[O-] | C=[C-]C(C)O | 37.3 ± 0.2
COC(C)(N)OC(N)=O | COC(C)(N)OC(=N)O | 54.2 ± 0.6
C=CCN(C)CO | C=[C-]C[NH+](C)CO | 68.7 ± 0.5